Calculated reactions, lowest barriers found (electronic energies, gas phase; products apart; closed-shell steps only)

From CCC(C)(N)C[SiH3]
→ C=C(CC)C[SiH3].N: barrier 307 ± 2 kJ/mol; reaction energy +65 ± 2 kJ/mol  (loss of ammonia)
→ C/C=C(\C)C[SiH3].N: barrier 320 ± 2 kJ/mol; reaction energy +62 ± 2 kJ/mol  (loss of ammonia)
→ C/C=C(/C)N.C[SiH3]: barrier 337 ± 2 kJ/mol; reaction energy +67 ± 2 kJ/mol
→ CC1(N)CC[SiH2]C1.[H][H]: barrier 340 ± 2 kJ/mol; reaction energy +55 ± 2 kJ/mol  (loss of hydrogen)
→ C.CCC(=N)C[SiH3]: barrier 355 ± 9 kJ/mol; reaction energy +51 ± 2 kJ/mol  (loss of methane)
→ CCC(C)=N.C[SiH3]: barrier 394 ± 2 kJ/mol; reaction energy +54 ± 2 kJ/mol
→ CC.CC(=N)C[SiH3]: barrier 421 ± 2 kJ/mol; reaction energy +58 ± 2 kJ/mol  (loss of ethane)